Calculated reaction path (gas phase, no zero-point energy; from a machine-learned potential, ±6 kJ/mol)

CCC(C)(S)C(Cl)=C=O → CC[C@]1(C)S[C@@]1(Cl)C=O

18
reactant, positions in Å
C -2.07 0.07 0.49
C -1.07 -0.09 -0.65
C 0.40 -0.23 -0.21
C 1.29 -0.39 -1.44
S 0.51 -1.72 0.86
C 0.83 0.95 0.62
Cl 0.80 2.55 -0.08
C 1.20 0.89 1.88
O 1.55 0.90 2.99
H -2.05 -0.78 1.16
H -1.85 0.97 1.07
H -3.07 0.17 0.09
H -1.12 0.77 -1.32
H -1.31 -0.97 -1.25
H 1.21 0.49 -2.07
H 0.97 -1.26 -2.02
H 2.33 -0.52 -1.15
H 1.84 -1.86 0.75

18
transition state, 167 kJ/mol above the reactant
C -2.15 0.14 0.33
C -1.10 -0.09 -0.74
C 0.34 -0.32 -0.24
C 1.29 -0.51 -1.42
S 0.42 -1.73 0.91
C 0.77 0.77 0.68
Cl 0.56 2.41 0.29
C 1.57 0.37 1.78
O 1.95 0.86 2.80
H -2.22 -0.71 1.01
H -1.92 1.03 0.93
H -3.12 0.30 -0.13
H -1.05 0.77 -1.41
H -1.36 -0.95 -1.36
H 1.28 0.38 -2.05
H 0.97 -1.36 -2.01
H 2.30 -0.69 -1.08
H 1.87 -0.75 1.45

18
product, -19 kJ/mol relative to the reactant
C -2.38 0.05 -0.16
C -1.03 0.20 -0.85
C 0.20 -0.30 -0.09
C 1.22 -0.92 -1.02
S -0.03 -1.10 1.53
C 0.68 0.50 1.08
Cl -0.16 1.97 1.51
C 2.16 0.59 1.38
O 2.70 1.58 1.79
H -2.60 -1.00 0.03
H -2.41 0.58 0.79
H -3.16 0.45 -0.81
H -0.85 1.25 -1.10
H -1.06 -0.34 -1.79
H 1.56 -0.18 -1.75
H 0.76 -1.74 -1.56
H 2.09 -1.32 -0.49
H 2.70 -0.35 1.22

Changing bonds at start, saddle and product (Å; atoms numbered as listed): S5–H18 1.34, 1.84, 2.85; S5–C6 2.70, 2.54, 1.81; C8–H18 3.03, 1.20, 1.10